Calculated reaction energies (gas phase, electronic energies; relative to separate molecules; ±3 kJ/mol)

{
 "reactant": "C=CC(=C)C.OCOc1ccccc1",
 "reactions_kj_mol": [
  {
   "product": "CC(C)=CCOCOc1ccccc1",
   "reaction_energy": -57,
   "type": "addition"
  }
 ]
}
{
 "reactant": "C=CC(=C)C.C[Si](C)(C)CO",
 "reactions_kj_mol": [
  {
   "product": "C/C=C(/C)CC(O)[Si](C)(C)C",
   "reaction_energy": -104,
   "type": "addition"
  },
  {
   "product": "C=CC(C)(C)C(O)[Si](C)(C)C",
   "reaction_energy": -83,
   "type": "addition"
  }
 ]
}